Calculated start, saddle point and product (gas phase, no zero-point energy; from a machine-learned potential, ±0.6 kcal/mol)

O=[N+]([O-])OCCCO → O=CCCO.O=NO

Reactant (Å):
C 0.08 0.89 0.29
O -0.63 1.39 1.44
N -2.02 1.41 1.30
O -2.58 1.78 2.28
O -2.48 1.07 0.23
C 0.05 -0.63 0.22
C 0.83 -1.12 -0.98
O 2.17 -0.67 -0.84
H -0.33 1.34 -0.61
H 1.09 1.25 0.45
H -0.97 -0.98 0.15
H 0.49 -1.03 1.13
H 0.39 -0.72 -1.89
H 0.79 -2.21 -1.02
H 2.68 -0.96 -1.59

Transition state (Å), 46.5 kcal/mol above it:
C 0.17 0.70 0.69
O -0.44 1.16 1.73
N -2.16 1.78 0.87
O -3.15 2.25 1.33
O -1.94 1.58 -0.34
C 0.23 -0.80 0.48
C 0.80 -1.17 -0.87
O 2.14 -0.71 -0.91
H -0.72 1.09 -0.17
H 1.02 1.29 0.33
H -0.77 -1.21 0.60
H 0.86 -1.24 1.26
H 0.21 -0.71 -1.67
H 0.76 -2.26 -1.00
H 2.53 -0.95 -1.75

Product (Å), at -25.4 kcal/mol:
C 0.95 0.88 0.63
O 0.16 1.80 0.54
N -3.21 1.52 1.20
O -4.33 1.15 1.14
O -2.48 1.12 0.08
C 0.55 -0.56 0.49
C 0.94 -1.08 -0.89
O 2.35 -0.95 -1.01
H -1.58 1.47 0.26
H 2.01 1.09 0.80
H -0.52 -0.66 0.62
H 1.07 -1.15 1.24
H 0.42 -0.49 -1.66
H 0.63 -2.12 -0.99
H 2.61 -1.21 -1.89

Changing bonds at start, saddle and product (Å; atoms numbered as listed): C1-H9 1.09, 1.30, 2.63; O2-N3 1.40, 2.03, 3.45; O5-H9 2.32, 1.33, 0.98


CC(C)=C(C#N)ON → CC(C)=C=C=N.N=O

Reactant (Å):
C -1.94 0.12 -0.05
C -0.49 0.46 0.00
C -0.14 1.85 0.43
C 0.46 -0.42 -0.36
C 0.16 -1.76 -0.78
N -0.02 -2.86 -1.10
O 1.78 -0.06 -0.44
N 2.66 -0.96 0.24
H -2.46 0.78 -0.75
H -2.12 -0.91 -0.36
H -2.39 0.27 0.93
H 0.94 1.97 0.56
H -0.48 2.57 -0.32
H -0.65 2.09 1.36
H 2.27 -1.08 1.17
H 2.56 -1.86 -0.24

Transition state (Å), 67.1 kcal/mol above it:
C -2.24 0.41 -0.30
C -0.77 0.51 -0.02
C -0.26 1.85 0.43
C 0.04 -0.52 -0.16
C 0.35 -1.76 -0.47
N 1.08 -2.71 -0.62
O 2.26 -0.19 0.08
N 2.91 -1.27 0.16
H -2.52 1.13 -1.08
H -2.52 -0.59 -0.62
H -2.81 0.67 0.59
H 0.81 1.81 0.61
H -0.46 2.60 -0.34
H -0.78 2.16 1.33
H 2.92 -1.57 1.15
H 2.15 -2.32 -0.46

Product (Å), at 58.3 kcal/mol:
C -2.53 0.35 -0.35
C -1.04 0.38 -0.18
C -0.45 1.69 0.24
C -0.28 -0.69 -0.40
C 0.55 -1.63 -0.59
N 1.24 -2.64 -0.81
O 3.11 0.17 0.60
N 3.46 -0.97 0.77
H -2.83 1.08 -1.10
H -2.87 -0.64 -0.65
H -3.02 0.62 0.59
H 0.63 1.63 0.37
H -0.67 2.46 -0.51
H -0.90 2.03 1.17
H 3.52 -1.16 1.80
H 2.24 -2.47 -0.67

Bond lengths, start to saddle to product (Å; atoms in order): C4-O7 1.38, 2.26, 3.64; N8-H16 1.02, 1.43, 2.41; N6-H16 2.90, 1.15, 1.02


NC1=CCCC1=S → N=C1[C@@H]2CC[C@]12S

Reactant (Å):
N -0.51 -2.24 -0.11
C -0.15 -0.93 0.06
C 0.67 -0.36 0.97
C 0.85 1.11 0.77
C -0.01 1.41 -0.48
C -0.64 0.10 -0.86
S -1.70 -0.17 -2.06
H -1.33 -2.36 -0.70
H -0.51 -2.82 0.71
H 1.17 -0.91 1.77
H 0.51 1.68 1.63
H 1.90 1.37 0.61
H -0.78 2.15 -0.29
H 0.59 1.77 -1.31

Transition state (Å), 52.9 kcal/mol above it:
N -1.19 -2.00 0.61
C -0.49 -0.95 0.43
C 0.83 -0.42 0.67
C 0.86 1.08 0.82
C -0.12 1.37 -0.33
C -0.37 -0.07 -0.69
S -0.74 -0.59 -2.30
H -1.33 -1.73 -1.91
H -0.82 -2.55 1.39
H 1.69 -1.07 0.80
H 0.54 1.43 1.81
H 1.84 1.49 0.62
H -1.03 1.91 -0.08
H 0.38 1.91 -1.13

Product (Å), at 52.5 kcal/mol:
N -1.29 -1.91 0.76
C -0.51 -0.95 0.47
C 0.84 -0.43 0.54
C 0.86 1.07 0.82
C -0.15 1.37 -0.31
C -0.27 -0.10 -0.68
S -0.53 -0.66 -2.33
H -1.28 -1.72 -1.99
H -0.93 -2.42 1.56
H 1.70 -1.08 0.55
H 0.56 1.34 1.83
H 1.83 1.51 0.62
H -1.10 1.84 -0.03
H 0.31 1.94 -1.11

Bond lengths, start to saddle to product (Å; atoms in order): N1-H8 1.01, 2.55, 2.76; C3-C6 2.30, 1.85, 1.68; S7-H8 2.60, 1.34, 1.34